Calculated reactions (gas phase, no zero-point energy; relative to separate molecules; closed-shell steps only)

N/C=C(/F)CNN
- N.N=C/C(F)=C\N: barrier 69.6 ± 0.5 kcal/mol  (loss of ammonia)
- C=NN.N/C=C/F: barrier 88.0 ± 0.5 kcal/mol

---

O/C=C1/COCN1
- C=C(CO)NC=O: barrier 64.5 ± 0.5 kcal/mol
- C=N/C(=C\O)CO: barrier 66.5 ± 0.5 kcal/mol
- O=CC1=NCOC1.[H][H]: barrier 69.5 ± 0.5 kcal/mol  (loss of hydrogen)
- C=C1NCOC1O: barrier 70.1 ± 0.6 kcal/mol  ([1,3] shift of a group)

---

BC(Cl)=C(C)C.CC(=O)C(F)Cl
- CC(C)=C(Cl)BO[C@@H](C)[C@H](F)Cl: barrier 3.2 ± 0.8 kcal/mol  (addition)

---

ClC1=CNC12CC2
- N=CC(Cl)=C1CC1: barrier 34.9 ± 0.5 kcal/mol  (ring opening)
- CCC1=NC=C1Cl: barrier 62.5 ± 0.5 kcal/mol
- N/C=C(/Cl)C1=CC1: barrier 78.4 ± 0.6 kcal/mol

---

CSC(=N)C(O)C(C)=N
- C/C(N)=C/O.CSC#N: barrier 44.0 ± 0.6 kcal/mol
- CC(=N)C(O)C#N.CS: barrier 59.8 ± 0.6 kcal/mol  (loss of methanethiol)
- CSC(=N)/C(O)=C(/C)N: barrier 61.7 ± 0.6 kcal/mol  ([1,3] hydrogen shift)
- CC(=N)C=O.CSC=N: barrier 96.0 ± 0.6 kcal/mol
- CC=N.CSC(=N)C=O: barrier 99.6 ± 0.6 kcal/mol
- C.CSC(=N)C(O)C#N: barrier 102.3 ± 0.6 kcal/mol  (loss of methane)

---

C[C@@H](C(=O)CF)C1=CC[C@H]1Cl
- C=C/C(=C/Cl)C(C)C(=O)CF: barrier 35.3 ± 0.8 kcal/mol  (ring opening)
- CC(C(=O)CF)C1=CC=C1.Cl: barrier 69.0 ± 0.8 kcal/mol  (loss of hydrogen chloride)
- C[C@H](C1=CC[C@H]1Cl)/C(O)=C\F: barrier 72.6 ± 0.8 kcal/mol  ([1,3] hydrogen shift)
- C=CC1=CCC1Cl.O=CCF: barrier 82.0 ± 0.8 kcal/mol
- C[C@@H]1C2=C(Cl)C[C@H]2O[C@@H]1CF: barrier 85.0 ± 0.8 kcal/mol

---

CCF.N=C(Br)CO
- CCOCC(=N)Br.F: barrier 63.3 ± 0.7 kcal/mol
- CC/N=C(\Br)CO.F: barrier 63.7 ± 0.7 kcal/mol

---

CB(N)S.[C-]#[N+]C(=O)C=N
- C#N.C[B-]1(S)NC(=O)C=[NH+]1: barrier 28.5 ± 0.7 kcal/mol
- CB(S)N[C]/N=C(/O)C=N: barrier 46.4 ± 0.7 kcal/mol  (addition)

---

C=C(C)C1(N)CCCC1=O
- CC1(C)NC12CCCC2=O: barrier 76.2 ± 0.7 kcal/mol
- C=C(C)[C@@]1(N)CC[C@H]1C=O: barrier 79.8 ± 0.7 kcal/mol
- C=CCC(N)(C=O)C(=C)C: barrier 87.6 ± 0.7 kcal/mol
- C=C(C)C(=N)CCC.[C-]#[O+]: barrier 94.1 ± 0.7 kcal/mol  (loss of carbon monoxide)
- C=C1CO[C@@H]2CCC[C@]12N: barrier 97.6 ± 2.1 kcal/mol
- C=C(C)C(=N)C(=O)CCC: barrier 102.1 ± 0.7 kcal/mol

---

C=NC(O)CSC
- C=N.CSCC=O: barrier 47.6 ± 0.5 kcal/mol
- C=NC=O.CSC: barrier 93.0 ± 0.5 kcal/mol
- CSCC1ON1C: barrier 93.1 ± 0.5 kcal/mol

---

CC(C)C#CC(C)O
- C=CC#CC(C)C.O: barrier 69.4 ± 0.3 kcal/mol  (loss of water)
- CC=C=C=C(C)C.O: barrier 72.2 ± 0.3 kcal/mol  (loss of water)
- CC(C)/C=C1/OC1C: barrier 77.8 ± 0.3 kcal/mol
- C#CC(C)C.CC=O: barrier 80.5 ± 0.3 kcal/mol  (loss of acetaldehyde)

---

CC#CC(C)=C=C=S
- CC1=C=C(C)SC#C1: barrier 35.6 ± 0.6 kcal/mol  (ring closure (ring of 6))
- C=C(C#CC)C#CS: barrier 57.8 ± 0.6 kcal/mol  ([1,5] hydrogen shift)